Isomers by computed energy, kJ/mol (gas phase, electronic energies; best shapes found; machine-learned potential)

C=C(CBr)/C(C(=O)F)=C(/N)Cl  0
C=C(CBr)/C(C(=O)F)=C(\N)Cl  19 ± 3
NC1(Cl)CC(CBr)=C1C(=O)F  46 ± 3
NC1(Cl)CC(=C\Br)/C1=C(\O)F  143 ± 3
N=C(Cl)CC(=C=C(O)F)CBr  164 ± 3

CC1=C(O)C(=O)C(C)O1  0
Cc1oc(C)c(O)c1O  42 ± 2
C[C@H]1O[C@H](C)C(=O)C1=O  49 ± 2
C=CC(=O)/C(O)=C(/C)O  52 ± 2
CC(=O)/C(O)=C1/OC1C  146 ± 2